Addition, calculated (gas phase, electronic energies; relative to separate molecules; closed-shell steps only; from a machine-learned potential)

(barrier, reaction energy; kcal/mol)
C=NC=O.CC1N=C1N | CC1C(=[NH2+])N1C/N=C\[O-] | 2 ± 1 | -1 ± 1
C[SiH](S)N=O.O/C(S)=C(/F)Cl | C[Si@H](S)N(O)[C@](F)(Cl)C(O)=S | 9 ± 2 | -56 ± 2
BCC(=O)OC.CC(=O)/N=C/S | BCC(O)(OC)N(C=S)C(C)=O | 10 ± 1 | -3 ± 1
C#C/N=C/CO.O=NCS | C#C[N-]C(CO)[N+](=O)CS | 10 ± 1 | 2 ± 1
FC(=S)C1C=C1.OC/C=C/NBr | OC[C@H](/C=N/Br)[C@@H]1C[C@H]1C(F)=S | 14 ± 1 | -60 ± 1
CC(C=S)CO.SC1=CCCS1 | C[C@H](CO)[C@@H](S)[C@@H]1CCSC1=S | 16 ± 1 | -29 ± 1
CC1=CSC(N)=C1.N=C1NOS1 | CC1=CSC(N)(NC2=NOS2)C1 | 24 ± 1 | -17 ± 1
C/C=C/N(C)P.OC(=S)CBr | CC(CN(C)P)SC(=O)CBr | 30 ± 1 | -23 ± 1
C=NC(O)Cl.CC1=CNOP(=N[S-])=[O+]1 | C=NC(Cl)OSNp1o[nH]cc(C)o1 | 33 ± 2 | -28 ± 2
C=C=CPC.CN(C)/C=N/O | CP/C=C(\C)C(N=O)N(C)C | 34 ± 1 | -15 ± 1
C#CC(C)[SiH3].O=c1[nH]c(F)co1 | C=C([C@H]1OC(=O)N=C1F)[C@@H](C)[SiH3] | 35 ± 1 | -44 ± 1
C1CPNN1.P/C=C(/Cl)CS | PCC(Cl)(CS)P1CCNN1 | 36 ± 1 | -31 ± 1
NCC(=S)CO.O=C1CSC1=S | NCC(=S)COC1(O)CSC1=S | 36 ± 1 | -11 ± 1
C=C1CC1(O)F.O=C1CPC1=O | C[C@]1(OC2=CPC2=O)C[C@@]1(O)F | 37 ± 1 | -28 ± 1
C=C(C)C=O.C=N/N=C/CO | C=NN(/C=C\O)C(O)C(=C)C | 37 ± 1 | -6 ± 1
C=C(C)C(O)S.C=C1CC1N=O | CC(C)(CC1=C[C@H]1N=O)[C@H](O)S | 42 ± 1 | -18 ± 1
F[C@H]1S[C@H]2P[C@@H]12.NOC/C=C\S | NOC[C@H](CS)P1[C@H]2[C@@H](F)S[C@H]21 | 43 ± 1 | -24 ± 1
CC(C)=CF.Cc1cncp1Cl | C/C(=C/F)CC1(C)C=NCP1Cl | 45 ± 2 | -22 ± 1
C1=CCSC=C1.N/C(=C\F)CS | N[C@H](CS)[C@H](F)C1C=CSC=C1 | 46 ± 1 | -21 ± 1
FC1=C(Cl)OC1.N=C(O)CCl | N[C@](O)(CCl)[C@]1(Cl)OC=C1F | 48 ± 1 | -13 ± 1
C=CC#CC.O=C(F)c1nccs1 | C=C=C=CCC1(C(=O)F)N=CCS1 | 49 ± 1 | 8 ± 1
C#CCSN.CSN(O)CN | CSN(CN)O/C=C/CSN | 53 ± 1 | -31 ± 1
CBNC1=CC1.N=CC1(O)CC1 | CBN[C@H]1C[C@@H]1OC1(C=N)CC1 | 53 ± 1 | -33 ± 1
C/C=C/CPC.C=C1CN=C1P | C/C=C/CP(C)CC1CN=C1P | 71 ± 1 | -28 ± 1
C=C(Cl)C(F)Br.C=C1CCNN1 | C=C1NNC[C@H]1C[C@@H](Cl)[C@@H](F)Br | 82 ± 1 | -27 ± 1